Calculated relative energies of isomers, kcal/mol (gas phase, no zero-point energy; best shapes found; ±0.7 kcal/mol)

| isomer | energy |
|---|---|
| CC(=O)C(C)C(C)(C)CP | 0.0 |
| C/C(O)=C(\C)C(C)(C)CP | 13.1 |
| CC(C)(CP)[C@H]1C[C@@]1(C)O | 20.5 |